Calculated relative energies of isomers, kJ/mol (electronic energies, gas phase; best shapes found; machine-learned potential, ±3 kJ/mol)

C/C=C(\CS)OC(C)=C=O  0
CC#COC(C)C(=O)CS  39
C[C@H]1O[C][C@@H](C)SCC1=O  74
CC#CO/C(C)=C(/O)CS  77
C[C@H]1[C]O[C@H](C)C(=O)CS1  89

O=C1C(O)NCN1CO  0
NCN(CO)C(=O)C=O  34
O=CC1(O)NCN1CO  135
NCN1COC1(O)C=O  155

C=C1CC(O)(C(O)=S)CO1  0
C=C(OCC(C)=O)C(O)=S  32
C=C(C)OCC(=O)C(O)=S  35

CC(=O)[C@H](C)[C@@H](F)CN(C)C  0
CO[C@H](C)[C@@H]1CN(C)C[C@@H]1F  33
CO/C(C)=C/C(F)CN(C)C  94